Calculated reactions (gas phase, no zero-point energy; relative to the pair in contact; from a machine-learned potential, ±1 kcal/mol)

C[OH:2].FC(F)(F)c1ccc(C2=[C-:1]C2)cc1>>C[O:2][CH:1]1C[C-]1c1ccc(C(F)(F)F)cc1
broken H3-O2; formed C1-H3, C1-O2
Ea = 16 kcal/mol

C[OH:3].FC(F)(F)c1ccc(C2=[C-:1][CH2:2]2)cc1>>C[O:3][CH2:2]C(c1ccc(C(F)(F)F)cc1)=[CH-:1]
broken C1-C2, H4-O3; formed C1-H4, C2-O3
Ea = 50 kcal/mol


O=[N+]([O-])/C=[CH:1]\[Br:2].[O-][N+]([O-])=[CH2:3]>>O=[N+]([O-])/C=[CH:1]\[CH2:3][N+](=O)[O-].[Br-:2]
broken C1-Br2; formed C1-C3
Ea = 14 kcal/mol

C=[N+]([O-])[O-:3].O=[N+]([O-])/C=[CH:1]\[Br:2]>>C=[N+]([O-])[O:3]/[CH:1]=C/[N+](=O)[O-].[Br-:2]
broken C1-Br2; formed C1-O3
Ea = 37 kcal/mol